Computed reactions, easiest found (gas phase, no zero-point energy; reactants and products apart; closed-shell steps only)

product, barrier, reaction energy (kcal/mol)

C=C(Cl)OCO.C=C1NN2CC12
C[C@](Cl)(CC1=NN2C[C@@H]12)OCO	29 ± 1	-35 ± 1
C=C(Cl)OCOC[C@H]1NN2C[C@H]12	64 ± 1	-11 ± 1

* * *

CCOC(Cl)(Cl)C(O)Cl
CCO/C(Cl)=C(\O)Cl.Cl	44 ± 1	21 ± 1
CCOC(Cl)(Cl)C=O.Cl	45 ± 1	13 ± 1
C=C.OC(Cl)C(O)(Cl)Cl	63 ± 1	20 ± 1
CCOC(Cl)C(O)(Cl)Cl	75 ± 1	2 ± 1
CCOC(Cl)(Cl)C(=O)Cl.[H][H]	94 ± 1	28 ± 1

* * *

CO[C@]1(C)O[C@H]1Br
COC(C)(Br)C=O	19 ± 1	-18 ± 1
COC(Br)C(C)=O	54 ± 1	-22 ± 1
C[C@]1([C@@H](O)Br)CO1	64 ± 1	-8 ± 1
C=C1OC1Br.CO	79 ± 1	34 ± 1

* * *

COC1=NCCCC1=O
COC1=NCCC=C1O	72 ± 1	5 ± 1
COC1=C(O)CCC=N1	75 ± 1	14 ± 1
C=CC/N=C(\C=O)OC	82 ± 1	29 ± 1
C=CC(=O)C(N=C)OC	103 ± 1	33 ± 1

* * *

NC1(CO)CC1=O
C=C([O-])C(=[NH2+])CO	8 ± 1	-8 ± 1
C=C(N)CO.[C-]#[O+]	36 ± 1	-24 ± 1
C=O.NC1=C(O)C1	51 ± 1	41 ± 1

* * *

CCC(=S)CCl.N=NC1(Br)CS1
C/C=C(/CCl)SN(N)C1(Br)CS1	26 ± 1	-15 ± 1
CCC1(CCl)NN=C(Br)CSS1	29 ± 2	-47 ± 1

* * *

FC1=C=NNCN(S)O1
O=C(F)C1=NNCN1S	5 ± 1	-100 ± 1

* * *

O=C1NC1CC#CO
N=C(O)C1CC1=C=O	29 ± 1	-36 ± 1
N=CCC#CO.[C-]#[O+]	33 ± 1	-14 ± 1
O=C=NCCC#CO	48 ± 1	-36 ± 1
OC#CCC1N=C1O	71 ± 1	9 ± 1